Isomers, calculated energies in kJ/mol (gas phase, no zero-point energy; best shapes found; ±2 kJ/mol)

| isomer | energy |
|---|---|
| CC(=O)NCCO | 0 |
| CC(=O)OCCN | 13 |
| CC(=N)OC(C)O | 18 |
| CC1(O)NCCO1 | 47 |
| CC(=N)OCCO | 66 |
| C=C(O)NCCO | 115 |

| isomer | energy |
|---|---|
| COC[C@@H]1C[C@@H](C)CO1 | 0 |
| COC[C@@H]1C[C@H](C)CO1 | 1 |
| C=C(C)CC(O)COC | 25 |

| isomer | energy |
|---|---|
| C[C@@H]1[C@@H](N)[C@@H]1C=O | 0 |
| CC1=C[C@H](O)[C@@H]1N | 35 |
| CC[C@@H]1O[C@@H]1C=N | 48 |
| C/C=C/O/C=C/N | 55 |
| C[C@@H]1[C@@H](N)[C@H]2O[C@@H]12 | 95 |

| isomer | energy |
|---|---|
| CC1=C(C#N)N=CCN1 | 0 |
| CC1=C(C#N)N=CC1N | 17 |
| CC1=NCCN=C1C#N | 18 |
| C[C@@]12N[C@@H]1CN=C2C#N | 72 |
| C[C@@]12N[C@@H]1C=NC2=C=N | 170 |